Computed reactions and their energies (gas phase, no zero-point energy; reactants and products apart; machine-learned potential)

# CCC1(N)N=N1.CCOC(=O)P

| product | reaction energy (kcal/mol) |
|---|---|
| CCOC(O)(P)NC1(CC)N=N1 | 8.4 ± 0.8 |

---

# C=CC[C@]1(O)C(=O)O[C@H]1C

| product | reaction energy (kcal/mol) |
|---|---|
| C=CC/C(O)=C/C.O=C=O | -13.2 ± 0.4 |